Calculated start, saddle point and product (gas phase, electronic energies; from a machine-learned potential, ±0.6 kcal/mol)

C[C@](F)(CO)[C@H](S)C=S → CC(F)(CO)C(=S)CS

Reactant (Å):
C 0.183 -0.135 -1.544
C 0.463 -0.019 -0.066
F 1.457 0.974 0.104
C 1.063 -1.285 0.530
O 2.278 -1.627 -0.094
C -0.740 0.469 0.766
S -2.019 -0.803 0.917
C -1.206 1.803 0.247
S -2.691 2.241 -0.202
H 1.058 -0.536 -2.049
H -0.660 -0.805 -1.704
H -0.058 0.840 -1.962
H 0.381 -2.118 0.379
H 1.199 -1.133 1.607
H 2.877 -0.885 0.016
H -0.346 0.666 1.769
H -2.984 -0.037 0.375
H -0.395 2.525 0.185

Transition state (Å), 34.6 kcal/mol above it:
C 0.354 -0.490 -1.658
C 0.457 -0.113 -0.199
F 1.345 0.983 -0.107
C 1.067 -1.203 0.670
O 2.353 -1.562 0.222
C -0.891 0.341 0.344
S -2.140 -0.798 0.613
C -1.180 1.752 0.271
S -2.749 2.315 0.535
H 1.328 -0.811 -2.016
H -0.359 -1.304 -1.771
H 0.011 0.364 -2.239
H 0.442 -2.090 0.622
H 1.086 -0.852 1.707
H 2.912 -0.784 0.286
H -0.623 0.977 1.374
H -3.169 0.967 0.585
H -0.381 2.442 0.037

Product (Å), at -2.1 kcal/mol:
C 0.470 -0.549 -1.744
C 0.442 -0.183 -0.276
F 1.310 0.913 -0.104
C 1.001 -1.282 0.627
O 2.326 -1.606 0.287
C -0.949 0.231 0.169
S -2.131 -0.873 0.253
C -1.089 1.684 0.534
S -2.754 2.329 0.762
H 1.485 -0.812 -2.028
H -0.186 -1.399 -1.915
H 0.126 0.291 -2.346
H 0.400 -2.178 0.501
H 0.922 -0.952 1.667
H 2.861 -0.820 0.417
H -0.485 1.848 1.429
H -3.266 1.212 1.294
H -0.625 2.284 -0.248

Changing bonds at start, saddle and product (Å; atoms numbered as listed): C6–H16 1.09, 1.24, 2.10; S7–H17 1.35, 2.04, 2.59; C8–H16 2.09, 1.46, 1.09; S9–H17 2.37, 1.41, 1.34